Calculated relative energies of isomers, eV (gas phase, no zero-point energy; best shapes found; ±0.02 eV)

isomer,energy
CC1=NCC(N)O1,0.00
NC1CN=CCO1,0.82
NCC1N=CCO1,0.86
C1O[C@@H]2CN[C@H]1N2,0.92
NC/C=N\CC=O,1.32
N/C=C/N=C\CO,1.42
N=CC/N=C\CO,1.48

isomer,energy
CC(=O)NCC(O)CO,0.00
C[C@@]1(O)NC[C@H](CO)O1,0.45
C[C@@]1(O)NC[C@@H](CO)O1,0.52
C=C(O)NCC(O)CO,1.23

isomer,energy
CC1[SiH2]CC=C1CCl,0.00
C=C([SiH3])/C(=C/C)CCl,0.99
C=C/C(CCl)=C(/C)[SiH3],1.06
CC1([SiH3])CC=C1CCl,1.36

isomer,energy
CC[C@@H]1[C@@H](O)CS[C@@]1(C)O,0.00
CC[C@@H]1[C@H](O)CS[C@@]1(C)O,0.16
CC[C@@H](C(C)=O)[C@@H](O)CS,0.32
CC/C(=C(/C)O)C(O)CS,0.85